Easiest reactions found, calculated (gas phase, electronic energies; reactants and products apart; machine-learned potential, ±0.6 kcal/mol)

BO.C=CCCF

| product | barrier (kcal/mol) | reaction energy (kcal/mol) |
|---|---|---|
| CC(BO)CCF | 16.2 | -33.9 |
| OB/C=C\CCF.[H][H] | 43.1 | -0.5 |
| C=CCC.OBF | 51.6 | -56.0 |
| BOCCCCF | 57.7 | -14.5 |

BO.FCc1cccs1

| product | barrier (kcal/mol) | reaction energy (kcal/mol) |
|---|---|---|
| OB[C@H]1C=C[C@H](CF)S1 | 41.0 | -14.6 |
| OBC1(CF)C=CCS1 | 41.4 | -15.4 |
| OBC(F)c1cccs1.[H][H] | 45.5 | 1.9 |
| BOC1(CF)CC=CS1 | 55.0 | 6.1 |
| BOC1CC=C(CF)S1 | 59.0 | 5.5 |
| BO[C@H]1C=C[C@H](CF)S1 | 60.3 | 6.3 |

BO.COCCF

| product | barrier (kcal/mol) | reaction energy (kcal/mol) |
|---|---|---|
| OBCOCCF.[H][H] | 46.6 | 0.1 |